Computed activation energies (gas phase, electronic energies; relative to the pair in contact; ±0.9 kcal/mol)

CC(=O)NC[C:1](C)=[O:2].[O-][N+:4](=[CH2:3])[O-:5]>>CC(=O)NC[C:1](C)=[O:5].O=[N:4][CH2:3][O-:2]
broken C1-O2, N4-O5; formed C1-O5, O2-C3
activation energy 32.7 kcal/mol

CC(=O)CN[C:1](C)=[O:2].[O-][N+:4](=[CH2:3])[O-:5]>>CC(=O)CN[C:1](C)([O:2][CH2:3][N:4]=O)[O-:5]
broken N4-O5; formed C1-O5, O2-C3
activation energy 57.8 kcal/mol

CC(=O)NC[C:1](=O)[CH3:2].[O-][N+:4](=[CH2:3])[O-:5]>>CC(=O)NC[C:1](=O)[O-:5].O=[N:4][CH2:3][CH3:2]
broken C1-C2, N4-O5; formed C1-O5, C2-C3
activation energy 76.2 kcal/mol